Calculated relative energies of isomers, kcal/mol (gas phase, no zero-point energy; best shapes found; machine-learned potential)

isomer,energy
CC1=C(C)C2=CO[SiH2]C2C1,0
CC1=CC([SiH3])C(C=O)=C1C,23 ± 1
CC1=C(C)C(C=O)=C([SiH3])C1,28 ± 1
CC1=C(C)/C(=C/O)C(=[SiH2])C1,55 ± 1

isomer,energy
C/C(O)=[NH+]\O,0
C/C(O)=N\[OH2+],26 ± 1
CC(=O)N[OH2+],40 ± 1

isomer,energy
C=CC[SiH2][Se]C,0
C=CC([SiH3])[Se]C,23 ± 1
C[Se]/C=C/C[SiH3],24 ± 1
C[Se][C@@H]1C[C@H]1[SiH3],29 ± 1
C[Se][C@@H]1[SiH2][C@H]1C,32 ± 1

isomer,energy
N=C1CN=CC1O,0
N=C1C=CN(O)C1,30 ± 1
N=C1CN2[C@H](O)[C@H]12,36 ± 1
N=C1CC2ON2C1,38 ± 1
O/N=C/C=C1\CN1,60 ± 1
[NH-]C1=CC[N+](=O)C1,69 ± 2
NC1=C=CN(O)C1,76 ± 1

isomer,energy
CN[Si]1(Cl)CN(C)C1,0
CN(C)C[Si]1(Cl)CN1,23 ± 1
CN(C)[Si]1(CCl)CN1,34 ± 1

isomer,energy
C=CC(=O)CC(=C)N,0
C=CC1C=C(N)CO1,9 ± 1
C[C@@H]1[C@H]2OCC(=N)[C@@H]12,13 ± 1
C[C@@H]1[C@@H]2OCC(=N)[C@H]12,14 ± 1
C[C@@H]1[C@@H]2OC=C(N)[C@H]12,17 ± 1
C=C[C@@H]1O[C@H]1C(=C)N,26 ± 1
C=C=C/C=C(/N)CO,27 ± 1
C=C[C]OCC(=C)N,70 ± 1